Calculated relative energies of isomers, kJ/mol (gas phase, electronic energies; best shapes found; ±3 kJ/mol)

CC(O)(CS)C(=O)C=O < C[C@@]1(O)CS[C@]1(O)C=O < CC(=O)CS/C(O)=C\O < C=C(O)CS/C(O)=C/O < C[C@@]12CS[C@]1(O)[C@H](O)O2 < CC(O)(C=S)/C(O)=C\O
0, 1, 19, 53, 56, 65

N[C@@H]1CC[C@@H]2CS[C@H]1C2 < N[C@]12CC[C@H](CC1)CS2 < CCC1CCC(=N)SC1 < N=C1CCC(CS)CC1 < NC1=CCC(CS)CC1
0, 9, 42, 49, 57

N/C=C/C=C/C=O < N=C[C@@H]1C[C@H]1C=O < N[C@@H]1[C@@H]2C=CO[C@H]12 < N/C=C1/CC1C=O < N[C@H]1[C@@H]2[C@H](C=O)[C@H]12 < NC1C=C1/C=C\O < N[C@@H]1[C@H]2/C(=C/O)[C@@H]12
0, 46, 89, 100, 152, 184, 227

C[C@@H](F)[C@@]1(O)OCC[C@@H]1CF < C[C@@H](F)[C@@H](O)[C@@H](CF)CC=O < C[C@@H](F)[C@H]1OOCC[C@@H]1CF
0, 35, 264